Lowest calculated barriers found (electronic energies, gas phase; reactants and products apart; closed-shell steps only)

Reactions of CC(=O)OC1COCO1
→ C1=COCO1.CC(=O)O: Ea = 48.9 ± 0.4 kcal/mol, ΔE 20.8 ± 0.4 kcal/mol  (loss of acetic acid)
→ CC(=O)OCOCC=O: Ea = 61.3 ± 0.4 kcal/mol, ΔE 5.9 ± 0.4 kcal/mol
→ C=C(O)OC1COCO1: Ea = 74.3 ± 0.4 kcal/mol, ΔE 25.0 ± 0.4 kcal/mol  ([1,3] hydrogen shift)
→ C=C=O.OC1COCO1: Ea = 76.7 ± 0.4 kcal/mol, ΔE 36.8 ± 0.4 kcal/mol  (loss of ketene)
→ CC(=O)O/C=C/OCO: Ea = 82.9 ± 0.4 kcal/mol, ΔE 14.6 ± 0.4 kcal/mol
→ CC(=O)OCCOC=O: Ea = 90.9 ± 2.0 kcal/mol, ΔE -13.1 ± 0.4 kcal/mol

Reactions of CC(C#CCCS)CN
→ C=C=CC(C)CN.C=S: Ea = 45.8 ± 0.7 kcal/mol, ΔE 30.3 ± 0.6 kcal/mol
→ C=N.CC=C=CCCS: Ea = 52.6 ± 0.6 kcal/mol, ΔE 24.7 ± 0.6 kcal/mol
→ CC1CN/C1=C\CCS: Ea = 63.8 ± 2.1 kcal/mol, ΔE -6.9 ± 0.6 kcal/mol
→ CC(/C=C1\CCS1)CN: Ea = 69.5 ± 0.7 kcal/mol, ΔE -14.8 ± 0.6 kcal/mol
→ C=CC#CC(C)CN.S: Ea = 72.5 ± 0.7 kcal/mol, ΔE 18.9 ± 0.6 kcal/mol  (loss of hydrogen sulfide)

Reactions of C=C1CCCC1(O)O
→ C=C1CCCC1=O.O: Ea = 42.6 ± 0.3 kcal/mol, ΔE 5.0 ± 0.3 kcal/mol  (loss of water)
→ C[C@]12CCC[C@@]1(O)O2: Ea = 60.4 ± 0.3 kcal/mol, ΔE 6.2 ± 0.3 kcal/mol
→ C=C1CCC=C1O.O: Ea = 64.7 ± 0.3 kcal/mol, ΔE 13.6 ± 0.3 kcal/mol  (loss of water)
→ C=C(CCC)C(=O)O: Ea = 76.5 ± 0.3 kcal/mol, ΔE -11.0 ± 0.3 kcal/mol
→ C=CC(O)(O)C(=C)C: Ea = 84.1 ± 2.0 kcal/mol, ΔE 16.3 ± 0.3 kcal/mol
→ C=CCC(C)=C(O)O: Ea = 86.4 ± 2.0 kcal/mol, ΔE 15.3 ± 0.3 kcal/mol

Reactions of CC(C)(C)C1=CC1.c1cc[nH]c1
→ CC(C)(C)[C@H]1C[C@@H]1n1cccc1: Ea = 55.1 ± 0.8 kcal/mol, ΔE -43.5 ± 0.8 kcal/mol  (addition)

Reactions of C=C(O)B(C)CCC
→ CCCB(C)C(C)=O: Ea = 58.3 ± 0.6 kcal/mol, ΔE -4.8 ± 0.6 kcal/mol  ([1,3] hydrogen shift)
→ C=BC(=C)O.CCC: Ea = 67.8 ± 0.6 kcal/mol, ΔE 48.0 ± 0.6 kcal/mol
→ CB1CCCC1(C)O: Ea = 71.8 ± 0.6 kcal/mol, ΔE -9.9 ± 0.6 kcal/mol
→ C#CB(C)CCC.O: Ea = 76.5 ± 0.6 kcal/mol, ΔE 21.5 ± 0.6 kcal/mol  (loss of water)
→ CB1C[C@H](C)C[C@@H]1O: Ea = 92.3 ± 0.6 kcal/mol, ΔE -7.1 ± 0.6 kcal/mol

Reactions of CCC(=O)N(CC)CC
→ C=C.CC/N=C(/O)CC: Ea = 63.4 ± 0.6 kcal/mol, ΔE 34.0 ± 0.6 kcal/mol  (loss of ethylene)
→ C/C=C(/O)N(CC)CC: Ea = 66.5 ± 0.6 kcal/mol, ΔE 27.7 ± 0.6 kcal/mol  ([1,3] hydrogen shift)
→ C/C=C(\O)N(CC)CC: Ea = 68.0 ± 0.6 kcal/mol, ΔE 27.1 ± 0.6 kcal/mol  ([1,3] hydrogen shift)
→ C/C=C(/[O-])[NH+](CC)CC: Ea = 75.9 ± 0.6 kcal/mol, ΔE 41.4 ± 0.6 kcal/mol  ([1,3] hydrogen shift)
→ C=C.CCNC(=O)CC: Ea = 84.3 ± 0.6 kcal/mol, ΔE 20.3 ± 0.6 kcal/mol  (loss of ethylene)
→ C/C=N/CC.CCC=O: Ea = 85.5 ± 0.6 kcal/mol, ΔE 33.5 ± 0.6 kcal/mol
→ C/C=N\CC.CCC=O: Ea = 94.5 ± 0.7 kcal/mol, ΔE 37.1 ± 0.6 kcal/mol

Reactions of CP(C)C.C[Si](C)(C)C1=CC1
→ C.CP(C)C1=C([Si](C)(C)C)C1: Ea = 96.6 ± 0.8 kcal/mol, ΔE -9.8 ± 0.8 kcal/mol

Reactions of C[C@H](N)C[C@H](P)OCN
→ CC(N)CC=P.NCO: Ea = 53.2 ± 0.6 kcal/mol, ΔE 14.5 ± 0.6 kcal/mol
→ C=N.C[C@H](N)C[C@@H](O)P: Ea = 57.9 ± 0.6 kcal/mol, ΔE 17.4 ± 0.6 kcal/mol
→ CC(N)CC=[PH2]OCN: Ea = 64.6 ± 0.6 kcal/mol, ΔE 11.0 ± 0.6 kcal/mol  ([1,2] shift of a group)
→ C/C=C/C(P)OCN.N: Ea = 70.7 ± 0.6 kcal/mol, ΔE 16.4 ± 0.6 kcal/mol  (loss of ammonia)
→ C=CCC(P)OCN.N: Ea = 78.5 ± 0.6 kcal/mol, ΔE 17.9 ± 0.6 kcal/mol  (loss of ammonia)
→ CC(P)OCN.CC=N: Ea = 103.2 ± 0.7 kcal/mol, ΔE 18.9 ± 0.6 kcal/mol